Lowest calculated barriers found (electronic energies, gas phase; reactants and products apart; ±0.6 kcal/mol)

reactant: C=NC(C)(N)C(C)=N
product: C/N=C(/C)N.CC#N
barrier: 43 kcal/mol
reaction energy: -5 kcal/mol

reactant: C=NC(C)(N)C(C)=N
product: C#N.C/C(N)=C(\C)N
barrier: 47 kcal/mol
reaction energy: 7 kcal/mol

reactant: C=NC(C)(N)C(C)=N
product: C=NC(C)(N)C(=C)N
barrier: 68 kcal/mol
reaction energy: 4 kcal/mol

reactant: C=NC(C)(N)C(C)=N
product: CC1=NCNC1(C)N
barrier: 80 kcal/mol
reaction energy: -15 kcal/mol

reactant: CCS/N=C\O.FC1=CCN1
product: CCSN(C=O)C1(F)CCN1
barrier: 18 kcal/mol
reaction energy: -43 kcal/mol

reactant: CCS/N=C\O.FC1=CCN1
product: CCSN(CO)C1(F)C=CN1
barrier: 45 kcal/mol
reaction energy: -10 kcal/mol